Computed reactions and their energies (gas phase, no zero-point energy; relative to separate molecules; products apart, ions in contact)

Start: BOC(C)(C)PN
→ CC1(C)OBP1N.[H][H]: energy change +88 ± 2 kJ/mol
→ BO.CC(C)=PN: energy change +41 ± 2 kJ/mol
→ BOPC(C)(C)N: energy change -15 ± 2 kJ/mol
→ BOC(C)C.N=P: energy change +128 ± 2 kJ/mol

Start: C=C1C=C[BH-](/[N+](CO)=C(/N)O)O1
→ CC1=[O+][BH-](N(CO)C(N)=O)C=C1: energy change -32 ± 4 kJ/mol
→ C=C1CC2OC(N)=[N+](CO)[BH-]2O1: energy change -18 ± 4 kJ/mol
→ CC1=[O+][BH-](N(CO)C(=N)O)C=C1: energy change +53 ± 4 kJ/mol
→ C=C1C=C[BH-]([NH+](CO)C(=N)O)O1: energy change +82 ± 4 kJ/mol

Start: CSC1=C(F)P1.O=C(Cl)SCBr
→ CSC1=C(F)[PH]1(Cl)C(=O)SCBr: energy change -47 ± 4 kJ/mol
→ CS[C@]1(Cl)P[C@@]1(F)C(=O)SCBr: energy change -143 ± 4 kJ/mol

Start: C=C(P)C=O.N=c1cnsnc1
→ N=C1C=NSNC1CC(=P)C=O: energy change -60 ± 4 kJ/mol
→ C=C(P)C(O)N=c1cnsnc1: energy change -38 ± 4 kJ/mol
→ C=C(C=O)PNC1C=NSN=C1: energy change -68 ± 4 kJ/mol
→ O=CC1(P)CNC2=CN1SN=C2: energy change +196 ± 4 kJ/mol

Start: C=CNC(C)C(=O)O
→ C[C@H]1N[C@@H](C)C(=O)O1: energy change -43 ± 2 kJ/mol
→ C[C@H]1N[C@H](C)C(=O)O1: energy change -40 ± 2 kJ/mol
→ C=CC(=O)O.CC=N: energy change +73 ± 2 kJ/mol
→ C/C=N/C(C)C(=O)O: energy change -11 ± 2 kJ/mol
→ C=CNCC.O=C=O: energy change -16 ± 2 kJ/mol

Start: CC[C@]1(NC)C[C@H]1Cl
→ C=C/C(CC)=[NH+]/C.[Cl-]: energy change -35 ± 2 kJ/mol
→ C/C=C1/CC1Cl.CN: energy change +125 ± 2 kJ/mol
→ CCC1(NC)C=C1.Cl: energy change +176 ± 2 kJ/mol
→ C/N=C1/CC1Cl.CC: energy change +129 ± 2 kJ/mol

Start: Br.O=C1C=CC(=O)C(Br)=C1
→ O=C1C=CC(O)(Br)C=C1Br: energy change -22 ± 3 kJ/mol
→ O=C1C=CC(O)(Br)C(Br)=C1: energy change -33 ± 3 kJ/mol
→ O=C1C=CC(=O)C(Br)(Br)C1: energy change -44 ± 3 kJ/mol
→ O=C1CC(Br)C(=O)C=C1Br: energy change -58 ± 3 kJ/mol
→ O=C1C=C(Br)C(=O)C(Br)C1: energy change -58 ± 3 kJ/mol
→ O=C1C=CC(=O)[C@H](Br)[C@H]1Br: energy change -59 ± 3 kJ/mol

Start: C=CC=C.O=C1C=CC(=O)C(c2cccs2)=C1
→ O=C1C=CC2(CC=CCO2)C(c2cccs2)=C1: energy change -77 ± 5 kJ/mol